Loss of methane, calculated (electronic energies, gas phase; products apart; closed-shell steps only)

barrier, reaction energy in kJ/mol
C/C(S)=C(\O)C(C)(C)CCO>>C.CC(=S)/C(O)=C(/C)CCO  258 ± 3  23 ± 3
CPC1=C(C)CNC(N)=C1Cl>>C.C=C1CNC(N)=C(Cl)C1=P  305 ± 3  72 ± 3
CC1=CCOC(=O)C1C>>C.Cc1ccoc(=O)c1  305 ± 2  23 ± 2
COCc1ccc(NC(C)=O)cc1>>C.COCc1ccc(N=C=O)cc1  351 ± 4  61 ± 4
CC(=O)Nc1ccc(OS(C)(=O)=O)cc1>>C.CS(=O)(=O)Oc1ccc(N=C=O)cc1  352 ± 4  65 ± 4
CB(N)O>>C.N=BO  355 ± 1  184 ± 1
CC1(O)CCC=C1F>>C.O=C1CCC=C1F  368 ± 3  26 ± 2
C=C(C)CN(C)[SiH2]C>>C.C=C(C)/C=N/[SiH2]C  375 ± 9  20 ± 2
CCC(OCOC#N)C(C)=O>>C.CCC(=C=O)OCOC#N  377 ± 3  177 ± 3
CC[Si@]1(C)CC[C@@H](C)[C@H]1C>>C.C/C=[Si]1/CC[C@@H](C)[C@H]1C  402 ± 3  211 ± 3
CNC(C)(C)C1(O)CC1>>C.C/N=C(\C)C1(O)CC1  409 ± 3  43 ± 3
C=CC(=O)[C@H](C)[C@H](C)C(C)C>>C.C=CC(=O)/C(C)=C/C(C)C  420 ± 2  65 ± 2